[R]c1ccc([CH2+])cc1 (ring closure (ring of 5)): calculated barriers against R (gas phase, electronic energies; closed-shell steps only; lowest routes found; machine-learned potential, ±0.5 kcal/mol)

R = bromo: [CH2+]c1ccc(Br)cc1 → BrC12C=C[C+](C=C1)C2

barrier, reaction energy (kcal/mol)
R = tert-butyl, 69.8, 68.4
R = cyclobutyl, 70.7, 69.5
R = isopropyl, 71.6, 69.7
R = allyl, 71.7, 69.6
R = chloromethyl, 73.1, 69.0
R = oxiranyl, 73.9, 71.8
R = bromo, 74.6, 73.2
R = methoxycarbonyl, 79.0, 68.5
R = difluoromethyl, 79.9, 68.0
R = formyl, 80.0, 68.8